Calculated relative energies of isomers, kJ/mol (electronic energies, gas phase; best shapes found; machine-learned potential, ±3 kJ/mol)

| isomer | energy |
|---|---|
| CN(C)C1CCC=C1C(=O)O | 0 |
| C=CC(C(=C)N(C)C)C(=O)O | 74 |
| CN1C[C@@H]2CC[C@H]1C2=C(O)O | 83 |

---

| isomer | energy |
|---|---|
| CCC(=S)/C=C(\C)CC | 0 |
| C/C=C(S)\C=C(/C)CC | 9 |
| C=C/C(S)=C\C(C)CC | 22 |
| C=C(/C=C(/S)CC)CC | 22 |
| CC[C@@]1(C)C=C(S)[C@H]1C | 46 |

---

| isomer | energy |
|---|---|
| FC1CC=C(CCl)C1 | 0 |
| FC1CCC=C1CCl | 1 |
| C=C/C(CCl)=C(\C)F | 61 |

---

| isomer | energy |
|---|---|
| CCC1=CC/C(=N/O)C1 | 0 |
| C=C(CC)C1CC=NO1 | 50 |
| CC[C@@]12C=C[C@@H](C1)NO2 | 75 |
| CCC1=CCC(N=O)C1 | 76 |
| CCC1=C[C@@H]2C[C@H]1ON2 | 80 |

---

| isomer | energy |
|---|---|
| CC(C)(C)C[SiH](O)C=O | 0 |
| CC(C)(C)[C@@H]1[C@@H](O)[Si@H]1O | 107 |
| CC(C)(C)C[Si@@H]1O[C@@H]1O | 122 |

---

| isomer | energy |
|---|---|
| CS(=O)(=O)C1=CCCC1 | 0 |
| O=S1(=O)CC12CCCC2 | 77 |
| CS(=O)(O)=C1C=CCC1 | 194 |
| C=S(=O)(O)C1=CCCC1 | 198 |

---

| isomer | energy |
|---|---|
| C=NCC(N)CO/C(Cl)=C/C | 0 |
| C/C=C(\Cl)OCN(C)CC=N | 23 |
| C/C=C(\Cl)O[C@@H]1[C@@H](N)CN1C | 24 |

---

| isomer | energy |
|---|---|
| CC(=O)C1CCC=C1c1ccco1 | 0 |
| O=CCC1CCC=C1c1ccco1 | 34 |
| C1=C(c2ccco2)[C@@H]([C@H]2CO2)CC1 | 119 |

---

| isomer | energy |
|---|---|
| O=C(O)C1=CCCC1Cl | 0 |
| OC(O)=C1C=CCC1Cl | 89 |
| O=C1O[C@@]12CCC[C@H]2Cl | 122 |

---

| isomer | energy |
|---|---|
| C#C/C(N=C=O)=C(\N)CC | 0 |
| CCC(N)=C=C(C#N)C=O | 18 |
| CCC(=N)C=C=COC#N | 128 |
| CCC(N)=C=C=COC#N | 164 |